Isomers, calculated energies in kcal/mol (gas phase, electronic energies; best shapes found)

Cc1ncccc1O  0.0
CC1=NC=CCC1=O  20.3 ± 0.6
CC1N=CC=CC1=O  20.8 ± 0.6
C=C1N=CCCC1=O  22.7 ± 0.6
C=C1NC=CCC1=O  23.2 ± 0.6
C[C@]12N[C@H]1C=CC2=O  35.9 ± 0.6
C=C/C=N\C(C)=C=O  52.4 ± 0.6
CC1=[N+]=CCC=C1[O-]  55.6 ± 2.1

C[C@@H]1CCC[C@@]1(C)N[SiH](C)C  0.0
C[SiH2]CN[C@]1(C)CCC[C@H]1C  33.1 ± 0.8
CCCCC/C(C)=N\C[SiH2]C  39.4 ± 0.8
CCCC/C=C(\C)NC[SiH2]C  44.7 ± 0.8